Calculated reactions, lowest barriers found (gas phase, no zero-point energy; reactants and products apart; closed-shell steps only; machine-learned potential)

CN/C(N)=C\Cl.N=C1CNSC1
- C/N=C(\N)[C@@H](Cl)[C@]1(N)CNSC1: activation energy 15 ± 1 kcal/mol   ΔE = -33 ± 1 kcal/mol  (addition)
- CN(/C(N)=C\Cl)C1(N)CNSC1: activation energy 47 ± 1 kcal/mol   ΔE = -11 ± 1 kcal/mol  (addition)

C[C@@H]1CC[C@@H](SN)C(Br)=C1Cl
- CC1CCC(=S)C(Br)=C1Cl.N: activation energy 52 ± 1 kcal/mol   ΔE = 5 ± 1 kcal/mol  (loss of ammonia)
- C.NSC1=C(Br)C(Cl)=CCC1: activation energy 84 ± 1 kcal/mol   ΔE = 20 ± 1 kcal/mol  (loss of methane)

O=C=C=C1CC1(O)O
- C=C(C=C=O)C(=O)O: activation energy 11 ± 1 kcal/mol   ΔE = -66 ± 1 kcal/mol
- O=C=C=CCC(=O)O: activation energy 39 ± 2 kcal/mol   ΔE = -48 ± 1 kcal/mol
- O=C1C#CCC1(O)O: activation energy 45 ± 1 kcal/mol   ΔE = 11 ± 1 kcal/mol  ([1,3] shift of a group)
- O.O=C=C=C1CC1=O: activation energy 52 ± 1 kcal/mol   ΔE = 19 ± 1 kcal/mol  (loss of water)
- O=C1C#CC(O)(O)C1: activation energy 54 ± 1 kcal/mol   ΔE = 14 ± 1 kcal/mol  ([1,3] shift of a group)

C=C[BH-](OC)[NH+]1CN(C)CO1
- CO[BH-]1C(C)C2N(C)CO[NH+]12: activation energy 88 ± 1 kcal/mol   ΔE = -8 ± 1 kcal/mol

C/C=C(/OC)C(=N)O
- C/C=C(/OC)C(N)=O: activation energy 36 ± 1 kcal/mol   ΔE = -13 ± 1 kcal/mol  ([1,3] hydrogen shift)
- C=O.CC=C=C(N)O: activation energy 76 ± 1 kcal/mol   ΔE = 41 ± 1 kcal/mol  (loss of formaldehyde)

C=C(C)[C@@](C)(CC)[C@@H](C)Cl
- C=CC(C)(CC)C(=C)C.Cl: activation energy 58 ± 1 kcal/mol   ΔE = 21 ± 1 kcal/mol  (loss of hydrogen chloride)
- C=C.CC(C)=C(C)C(C)Cl: activation energy 58 ± 1 kcal/mol   ΔE = 24 ± 1 kcal/mol  (loss of ethylene)
- C[C@@H](Cl)[C@]1(C)CCC1(C)C: activation energy 101 ± 1 kcal/mol   ΔE = 0 ± 1 kcal/mol
- C[C@@H]1CCC[C@@]1(C)[C@@H](C)Cl: activation energy 109 ± 1 kcal/mol   ΔE = -16 ± 1 kcal/mol

FC12CCOOON1N=CO2
- O=CCC1(F)OC=NN1OO: activation energy 41 ± 2 kcal/mol   ΔE = -40 ± 1 kcal/mol
- F.O=[N+]1N=CO/C1=C/CO[O-]: activation energy 56 ± 1 kcal/mol   ΔE = 14 ± 2 kcal/mol  (loss of hydrogen fluoride)

C=CC(N)(CC=O)OC
- C/C=C(\N)CC=O.C=O: activation energy 45 ± 1 kcal/mol   ΔE = 8 ± 1 kcal/mol  (loss of formaldehyde)
- C=COC/C=C(/N)OC: activation energy 46 ± 1 kcal/mol   ΔE = 15 ± 1 kcal/mol  ([3,3] sigmatropic shift)
- C=COC/C=C(\N)OC: activation energy 49 ± 1 kcal/mol   ΔE = 10 ± 1 kcal/mol  ([3,3] sigmatropic shift)
- C=CC(=N)CC=O.CO: activation energy 52 ± 1 kcal/mol   ΔE = 13 ± 1 kcal/mol  (loss of methanol)
- C=C=C(N)CC=O.CO: activation energy 65 ± 1 kcal/mol   ΔE = 30 ± 1 kcal/mol  (loss of methanol)
- CO[C@@]1(N)C=CO[C@H]1C: activation energy 68 ± 1 kcal/mol   ΔE = -4 ± 1 kcal/mol
- C/C=C(/N)OC.C=C=O: activation energy 71 ± 1 kcal/mol   ΔE = 19 ± 1 kcal/mol  (loss of ketene)
- CO[C@@]1(N)C=C[C@H](O)C1: activation energy 80 ± 1 kcal/mol   ΔE = -9 ± 1 kcal/mol